Calculated reactions (electronic energies, gas phase; relative to the pair in contact; closed-shell steps only)

reaction, barrier (kJ/mol)
C=[NH2+].O=CCO -> NCOCC=[OH+] | 44 ± 2
C=[NH2+].O=CCO -> C=[NH+]C(O)CO | 124 ± 2
C=[NH2+].O=CCO -> C[NH2+]C(=O)CO | 131 ± 2
OCC1CC1.[Br-] -> BrCC1CC1.[OH-] | 216 ± 2
OCC1CC1.[Br-] -> [CH2-]C(CO)CBr | 287 ± 9
OCC1CC1.[Br-] -> CCC(Br)C[O-] | 294 ± 9
OCC1CC1.[Br-] -> CC/C=C\O.[Br-] | 344 ± 2
O=[N+]=O.OCC(F)(F)F -> O=[N+](O)OCC(F)(F)F | 278 ± 3
O=[N+]=O.OCC(F)(F)F -> O=[N+](OCO)C(F)(F)F | 280 ± 4
CO.COC(=O)/C=[C-]\Br -> CO/C=C\C(=O)OC.[Br-] | 53 ± 3